Calculated reactions, lowest barriers found (electronic energies, gas phase; relative to separate molecules; products apart, ions in contact; closed-shell steps only)

Start: CC1=C(N)C(C)OC1
* C=C/C(N)=C(/C)CO, barrier 67.8 ± 0.6 kcal/mol, reaction energy +11.6 ± 0.6 kcal/mol
* C.Cc1cocc1N, barrier 75.0 ± 0.6 kcal/mol, reaction energy +6.7 ± 0.6 kcal/mol  (loss of methane)
* CCOCC(C)=C=N, barrier 108.1 ± 0.6 kcal/mol, reaction energy +27.1 ± 0.6 kcal/mol
Start: CCCC(C)C(=O)C[SiH3]
* C=C(O[SiH3])C(C)CCC, barrier 29.6 ± 0.7 kcal/mol, reaction energy -9.8 ± 0.6 kcal/mol  ([1,3] shift of a group)
* CCCC(C)/C(O)=C/[SiH3], barrier 60.1 ± 0.6 kcal/mol, reaction energy +8.4 ± 0.6 kcal/mol  ([1,3] hydrogen shift)
* C/C=C/CC.O=CC[SiH3], barrier 78.4 ± 0.6 kcal/mol, reaction energy +28.4 ± 0.6 kcal/mol
* CCCCC.O=C=C[SiH3], barrier 87.8 ± 0.6 kcal/mol, reaction energy +20.6 ± 0.6 kcal/mol
* C[C@H]1C[C@H](C)[C@H](C[SiH3])O1, barrier 93.6 ± 2.1 kcal/mol, reaction energy +4.0 ± 0.6 kcal/mol
* C=C.CC(C)C(=O)C[SiH3], barrier 94.4 ± 2.1 kcal/mol, reaction energy +24.7 ± 0.6 kcal/mol  (loss of ethylene)
Start: CC=C=NC(=C=O)PBr
* CC=C=N/C(C=O)=P\Br, barrier 34.3 ± 0.6 kcal/mol, reaction energy -3.4 ± 0.6 kcal/mol  ([1,3] hydrogen shift)
* CC(C#N)[PH](Br)=C=C=O, barrier 35.7 ± 0.7 kcal/mol, reaction energy -16.6 ± 0.6 kcal/mol  ([2,3] sigmatropic shift)
* CC(C#N)OC#CPBr, barrier 36.4 ± 0.6 kcal/mol, reaction energy +11.0 ± 0.6 kcal/mol  ([3,3] sigmatropic shift)
* CC=C=[NH+]C1=C([O-])P1Br, barrier 50.5 ± 0.7 kcal/mol, reaction energy +35.0 ± 0.6 kcal/mol
* CC#C/N=C(\C=O)PBr, barrier 58.7 ± 0.6 kcal/mol, reaction energy +13.3 ± 0.6 kcal/mol  ([1,5] hydrogen shift)
* C=CC1=NC1(C=O)PBr, barrier 67.2 ± 0.6 kcal/mol, reaction energy +6.1 ± 0.6 kcal/mol
* CC=C=NC1=C(O)P1Br, barrier 71.5 ± 0.7 kcal/mol, reaction energy +12.7 ± 0.6 kcal/mol
* [O-]C1=C(PBr)[NH+]=C=CC1, barrier 114.1 ± 2.1 kcal/mol, reaction energy +19.3 ± 2.1 kcal/mol
Start: CSC[BH-](C)/[S+]=C(/O)C#N
* CSCB(C)SC(O)=C=N, barrier 33.8 ± 0.7 kcal/mol, reaction energy -6.6 ± 0.7 kcal/mol  ([1,5] hydrogen shift)
Start: C[C@]1(O)O[C@@]1(C)C(=O)OS
* CC(=O)C(C)(O)C(=O)OS, barrier 37.8 ± 0.7 kcal/mol, reaction energy -14.5 ± 0.7 kcal/mol
* C.CC1(C(=O)OS)OC1=O, barrier 96.0 ± 0.7 kcal/mol, reaction energy +16.9 ± 0.7 kcal/mol  (loss of methane)
Start: CSC(=O)OC1C(=S)C1(C)C
* CSC(=O)OC(C=S)=C(C)C, barrier 60.1 ± 0.8 kcal/mol, reaction energy -22.3 ± 0.8 kcal/mol
* COC(=S)OC1C(=S)C1(C)C, barrier 69.9 ± 0.8 kcal/mol, reaction energy +19.1 ± 0.8 kcal/mol  ([1,3] shift of a group)
* CC(C)=CC#[S+].C[S-].O=C=O, barrier 70.0 ± 2.1 kcal/mol, reaction energy +24.6 ± 2.1 kcal/mol
Start: CC(=O)N=S.N=C(C=C=O)N=O
* C/C([O-])=N/[S+]1C2C(=N)N1OC2=O, barrier 4.0 ± 2.2 kcal/mol, reaction energy -25.1 ± 2.2 kcal/mol
Start: CC#COC(C)C(C)C
* C=CC(C)C.CC=C=O, barrier 34.5 ± 0.4 kcal/mol, reaction energy -8.8 ± 0.4 kcal/mol
* C=CC(C)C.CC#CO, barrier 58.7 ± 0.4 kcal/mol, reaction energy +20.2 ± 0.4 kcal/mol
* C[C@H]1[C]O[C@H](C)[C@@H](C)C1, barrier 71.0 ± 0.4 kcal/mol, reaction energy +7.1 ± 0.4 kcal/mol
Start: CO[C@]1(F)CC[C@H]1O
* COC1(C=O)CC1.F, barrier 40.9 ± 0.6 kcal/mol, reaction energy +16.9 ± 0.6 kcal/mol  (loss of hydrogen fluoride)
* COC1=CCC1O.F, barrier 46.9 ± 0.6 kcal/mol, reaction energy +23.8 ± 0.6 kcal/mol  (loss of hydrogen fluoride)
* COC1(F)C=CC1.O, barrier 77.3 ± 0.6 kcal/mol, reaction energy +21.3 ± 0.6 kcal/mol  (loss of water)
* CCC(F)(C=O)OC, barrier 81.0 ± 0.6 kcal/mol, reaction energy -7.2 ± 0.6 kcal/mol
* CF.O=C1CCC1O, barrier 83.9 ± 0.6 kcal/mol, reaction energy +14.3 ± 0.6 kcal/mol  (loss of fluoromethane)
* CO.OC1CC=C1F, barrier 84.0 ± 0.6 kcal/mol, reaction energy +33.1 ± 0.6 kcal/mol  (loss of methanol)
Start: CC(O)/C(Br)=C/O[SiH3]
* CC(=O)C(Br)CO[SiH3], barrier 71.3 ± 0.6 kcal/mol, reaction energy -12.8 ± 0.6 kcal/mol
* Br.CC(O)=C=CO[SiH3], barrier 76.6 ± 0.6 kcal/mol, reaction energy +27.3 ± 0.6 kcal/mol  (loss of hydrogen bromide)
* CC=O.[SiH3]O/C=C\Br, barrier 78.4 ± 0.6 kcal/mol, reaction energy +16.5 ± 0.6 kcal/mol  (loss of acetaldehyde)
* C.O=C/C(Br)=C/O[SiH3], barrier 91.4 ± 0.6 kcal/mol, reaction energy +9.9 ± 0.6 kcal/mol  (loss of methane)
Start: C=C(O)BCC.C=CC(=O)F
* C=C(O)B(CC)C(C)C(=O)F, barrier 4.6 ± 0.8 kcal/mol, reaction energy -35.5 ± 0.8 kcal/mol  (addition)
* C=CC(F)OCC(=O)BCC, barrier 60.4 ± 2.1 kcal/mol, reaction energy +8.8 ± 0.8 kcal/mol  (addition)
Start: C=C1OCC(C)(CC)O1
* C=C(CC)COC(C)=O, barrier 48.9 ± 0.5 kcal/mol, reaction energy -11.1 ± 0.4 kcal/mol
* C/C=C(\C)COC(C)=O, barrier 49.2 ± 0.5 kcal/mol, reaction energy -12.9 ± 0.4 kcal/mol
* C/C=C(/C)COC(C)=O, barrier 49.7 ± 0.6 kcal/mol, reaction energy -12.7 ± 0.4 kcal/mol
* C=C(CC)COC(=C)O, barrier 65.3 ± 0.4 kcal/mol, reaction energy +15.3 ± 0.4 kcal/mol